Lowest calculated barriers found (gas phase, no zero-point energy; reactants and products apart; closed-shell steps only; from a machine-learned potential, ±0.6 kcal/mol)

{
  "reactant": "C=[O+][O-].O=[N+]([O-])OCF",
  "reactions_kcal_mol": [
    {
      "product": "[O-][N+]1(OCF)OCOO1",
      "barrier": 11.4,
      "reaction_energy": -7.5,
      "type": "[3+2] cycloaddition"
    },
    {
      "product": "C=O.O=[N+]([O-])OC(O)F",
      "barrier": 23.1,
      "reaction_energy": -100.2
    },
    {
      "product": "O=[N+]([O-])OCOOCF",
      "barrier": 33.1,
      "reaction_energy": -50.9
    }
  ]
}

* * *

{
  "reactant": "O=[N+]([O-])OCCF",
  "reactions_kcal_mol": [
    {
      "product": "O=CCF.O=NO",
      "barrier": 45.8,
      "reaction_energy": -16.7
    },
    {
      "product": "C=CF.O=[N+]([O-])O",
      "barrier": 54.3,
      "reaction_energy": 15.0
    },
    {
      "product": "C=CO[N+](=O)[O-].F",
      "barrier": 66.8,
      "reaction_energy": 12.6,
      "type": "loss of hydrogen fluoride"
    }
  ]
}